Calculated relative energies of isomers, kcal/mol (electronic energies, gas phase; best shapes found; ±0.5 kcal/mol)

isomer,energy
CN1[SiH2]CC=C/C1=C\P,0.0
C/N=C1\C=CC[SiH2]C1P,12.5
C/N=C(C=P)\C=C/C[SiH3],41.9

---

isomer,energy
CC(C)N(N)CS,0.0
CC(C)[NH+](N)C[S-],16.4
CC(C)[NH+](N)[CH-]S,49.9
CC(C)N([NH3+])[CH-]S,64.5